Easiest reactions found, calculated (gas phase, no zero-point energy; products apart; machine-learned potential, ±2 kJ/mol)

FC#COC1CCS1
- C1=CSC1.O=C=CF: barrier 122 kJ/mol; energy change -65 kJ/mol